Lowest calculated barriers found (gas phase, no zero-point energy; products apart, ions in contact; closed-shell steps only)

reaction, reaction energy, barrier (kJ/mol)
CCC(P)C(C)=N -> CC/C=C(/C)NP | 7 ± 2 | 251 ± 9
CCC(P)C(C)=N -> CC[C@H]1P[C@@]1(C)N | 19 ± 2 | 262 ± 2
CCC(P)C(C)=N -> C=C(N)C(P)CC | 16 ± 2 | 285 ± 2
CCC(P)C(C)=N -> CC/C(P)=C(\C)N | 5 ± 2 | 362 ± 2
CCC(P)C(C)=N -> CC#N.CCCP | 24 ± 2 | 405 ± 2
CCC(P)C(C)=N -> C.CCC(P)C#N | 20 ± 2 | 421 ± 2
CCC1=C=NCOC1 -> C=C(C#N)CC.C=O | -126 ± 2 | 61 ± 2
CCC1=C=NCOC1 -> C=NC#CCC.C=O | 52 ± 2 | 132 ± 2
CCC1=C=NCOC1 -> C1=NCOCC12CC2 | -137 ± 2 | 163 ± 9
C/N=C\C/C(OCl)=C(/C)O -> C=C(O)C(=O)C/C=N\C.Cl | -170 ± 3 | 27 ± 9
C/N=C\C/C(OCl)=C(/C)O -> CN[C@H]1C[C@@]1(OCl)C(C)=O | -7 ± 3 | 110 ± 3
C/N=C\C/C(OCl)=C(/C)O -> C=[N+]=CCC(=O)C(C)O.[Cl-] | 77 ± 9 | 171 ± 9
C[C@H]1PO[C@@H]1O -> C/C=C/O.O=P | 101 ± 2 | 148 ± 2
C[C@H]1PO[C@@H]1O -> CCPOC=O | -74 ± 2 | 318 ± 2
CNCC/C([SiH3])=C(\Cl)CBr -> C=C([SiH3])C(Cl)CBr.C=NC | 97 ± 3 | 214 ± 3
CNCC/C([SiH3])=C(\Cl)CBr -> Br.C=C(Cl)C(=[SiH2])CCNC | 158 ± 3 | 217 ± 9
CNCC/C([SiH3])=C(\Cl)CBr -> Br.C=C(Cl)/C([SiH3])=C/CNC | 81 ± 3 | 232 ± 3
CNCC/C([SiH3])=C(\Cl)CBr -> C=C(Cl)C(CCNC)[SiH2]Br | -137 ± 3 | 235 ± 3
CNCC/C([SiH3])=C(\Cl)CBr -> CNCCC([SiH3])=C=CBr.Cl | 122 ± 3 | 266 ± 3
CCC1=C(F)CS[C@H]2C[C@H]12 -> C=C(F)/C(=C/CC=S)CC | -83 ± 3 | 70 ± 3